Calculated reaction energies (gas phase, no zero-point energy; reactants and products apart; closed-shell steps only; machine-learned potential)

Reactant: CC#CCC(N)=O.Nc1ccccc1
Product: CC1=C(CC(N)=O)[C@H]2C=C[C@@H]1C=C2N
Reaction energy: -24 ± 4 kJ/mol


Reactant: CC(=O)/C=C(/[O-])C[Si](C)(C)C
Product: C=C(/C=C(\C)[O-])O[Si](C)(C)C
Reaction energy: 25 ± 3 kJ/mol

Reactant: CC(=O)/C=C(/[O-])C[Si](C)(C)C
Product: C=C([O-])C(C(C)=O)[Si](C)(C)C
Reaction energy: 77 ± 3 kJ/mol

Reactant: CC(=O)/C=C(/[O-])C[Si](C)(C)C
Product: C/C([O-])=C\C(O)=C\[Si](C)(C)C
Reaction energy: 91 ± 3 kJ/mol

Reactant: CC(=O)/C=C(/[O-])C[Si](C)(C)C
Product: C/C(C=O)=C(/[O-])C[Si](C)(C)C
Reaction energy: 27 ± 3 kJ/mol


Reactant: CCNC(O)(S)CN
Product: CC[NH2+]C(O)([S-])CN
Reaction energy: 19 ± 2 kJ/mol

Reactant: CCNC(O)(S)CN
Product: CCNC(=O)CN.S
Reaction energy: -35 ± 2 kJ/mol

Reactant: CCNC(O)(S)CN
Product: CCNC(=S)CN.O
Reaction energy: -29 ± 2 kJ/mol

Reactant: CCNC(O)(S)CN
Product: CCN.NCC(=O)S
Reaction energy: 23 ± 2 kJ/mol


Reactant: CC=C=C1CPC/C1=C(/O)F
Product: C/C=C\C1=C(C(=O)F)CPC1
Reaction energy: -133 ± 3 kJ/mol

Reactant: CC=C=C1CPC/C1=C(/O)F
Product: CC=C=C1CPCC1=C=O.F
Reaction energy: 58 ± 3 kJ/mol

Reactant: CC=C=C1CPC/C1=C(/O)F
Product: C=C/C=C1/CPC/C1=C(/O)F
Reaction energy: -45 ± 3 kJ/mol

Reactant: CC=C=C1CPC/C1=C(/O)F
Product: C#CC1=C(C(C)(O)F)CPC1
Reaction energy: -2 ± 3 kJ/mol


Reactant: COC1(CO)[BH2-][S+]1C
Product: COC1CO[BH2-][S+]1C
Reaction energy: -89 ± 2 kJ/mol

Reactant: COC1(CO)[BH2-][S+]1C
Product: C=O.COC1[BH2-][S+]1C
Reaction energy: 92 ± 2 kJ/mol


Reactant: CC(N)=O.NO
Product: CC(N)(O)ON
Reaction energy: -5 ± 2 kJ/mol

Reactant: CC(N)=O.NO
Product: CC(=O)NO.N
Reaction energy: -7 ± 2 kJ/mol

Reactant: CC(N)=O.NO
Product: C.NOC(N)=O
Reaction energy: -36 ± 2 kJ/mol


Reactant: CCSC(C)=O.NCOC=S
Product: CC(=O)NCOC=S.CCS
Reaction energy: 9 ± 3 kJ/mol

Reactant: CCSC(C)=O.NCOC=S
Product: CCSC(C)(O)NCOC=S
Reaction energy: 13 ± 3 kJ/mol

Reactant: CCSC(C)=O.NCOC=S
Product: CC(=O)C(=S)OCN.CCS
Reaction energy: 39 ± 3 kJ/mol

Reactant: CCSC(C)=O.NCOC=S
Product: CC(=O)SCCC(S)OCN
Reaction energy: -35 ± 3 kJ/mol


Reactant: C#[N+][O-].CC(=O)NOC(C)=O
Product: CC(=O)NOC(C)=O.[C-]#[N+]O
Reaction energy: 61 ± 3 kJ/mol